Loss of ketene: 5 computed examples (gas phase, no zero-point energy; products apart; ±0.5 kcal/mol)

(barrier, reaction energy; kcal/mol)
C=CC(C=N)C(=C)O>>C/C=C\C=N.C=C=O  46  12
C[SiH2]CC(=O)F>>C=C=O.C[SiH2]F  34  -1
C#CO[C@H]1C[C@@H]1CC>>C=C=O.CCC1C=C1  45  8
C=CC(C=N)C(=C)O>>C=C/C=C\N.C=C=O  44  13
C#CO[C@H]1C[C@@H]1CC>>C=C=O.CCC1=CC1  44  4